Computed reactant, transition state and product (electronic energies, gas phase; machine-learned potential, ±0.7 kcal/mol)

C=C(C)C(CS)C(=O)OC → C=C(C)C1CSC1=O.CO (loss of methanol)

Reactant (Å):
C -1.1 -1.5 1.9
C -0.8 -0.3 1.2
C -0.5 0.9 2.0
C -0.6 -0.2 -0.3
C -1.0 -1.5 -1.0
S -1.0 -1.3 -2.8
C 0.8 0.1 -0.6
O 1.7 -0.7 -0.6
O 1.0 1.4 -0.8
C 2.3 1.8 -1.2
H -1.2 -1.5 2.9
H -1.2 -2.4 1.4
H -0.7 0.8 3.1
H -1.2 1.7 1.6
H 0.5 1.3 1.9
H -1.2 0.6 -0.6
H -0.4 -2.3 -0.8
H -2.0 -1.8 -0.7
H -1.9 -0.4 -2.9
H 2.7 1.2 -2.0
H 2.3 2.8 -1.3
H 3.0 1.5 -0.3

Transition state (Å), 50.6 kcal/mol above it:
C -1.0 -1.7 2.1
C -0.6 -0.5 1.5
C -0.1 0.6 2.4
C -0.7 -0.3 0.1
C -1.3 -1.3 -0.9
S -0.5 -1.0 -2.5
C 0.7 0.0 -0.5
O 1.8 -0.2 -0.2
O 0.5 1.4 -1.5
C 1.7 1.7 -2.2
H -1.0 -1.9 3.1
H -1.4 -2.5 1.5
H -0.1 0.3 3.4
H -0.8 1.5 2.2
H 0.9 0.9 2.1
H -1.3 0.7 -0.1
H -0.9 -2.3 -0.6
H -2.3 -1.3 -0.9
H -0.1 0.8 -2.1
H 1.9 0.9 -2.8
H 1.5 2.6 -2.7
H 2.5 1.9 -1.4

Product (Å), at +17.5 kcal/mol:
C -0.7 -2.0 2.1
C -0.2 -0.9 1.6
C 0.6 0.0 2.5
C -0.4 -0.5 0.2
C -1.2 -1.3 -0.8
S 0.2 -1.5 -1.9
C 0.9 -0.5 -0.6
O 2.0 -0.1 -0.5
O -0.7 1.9 -1.9
C 0.6 2.4 -2.3
H -0.6 -2.3 3.2
H -1.3 -2.7 1.5
H 0.8 -0.3 3.5
H 0.2 1.0 2.5
H 1.6 0.2 2.0
H -0.7 0.6 0.2
H -1.5 -2.3 -0.4
H -2.0 -0.8 -1.2
H -1.1 1.6 -2.7
H 1.2 1.6 -2.8
H 0.5 3.3 -2.9
H 1.1 2.6 -1.3

Bond lengths, start to saddle to product (Å; atoms in order): S6-H19 1.34, 1.90, 3.52; C7-O9 1.34, 1.72, 3.22; S6-C7 3.15, 2.47, 1.79; O9-H19 4.02, 1.05, 0.96